Calculated reactions (gas phase, electronic energies; relative to separate molecules; products apart, ions in contact; closed-shell steps only)

CN=[C:1]=[N:2]S.OCC(F)C[OH:3]>>C/N=[C:1](/[NH:2]S)[O:3]CC(F)CO
broken O3–H4; formed C1–O3, N2–H4
reaction energy -81 ± 3 kJ/mol, barrier 150 ± 3 kJ/mol

CN=[C:1]=[N:2]S.OCC(F)[CH2:3]O>>C/N=[C:1](/[NH:2]S)[C@H:3](O)[C@@H](F)CO
broken C3–H4; formed C1–C3, N2–H4
reaction energy -96 ± 3 kJ/mol, barrier 290 ± 3 kJ/mol

CN=C=[N:1][SH:2].OC[CH:5](F)[CH2:4][OH:3]>>CN=C=[NH+:1][S-:2].OC[CH2:5]F.[O:3]=[CH2:4]
broken S2–H6, O3–H7, C4–C5; formed N1–H7, H6–C5
reaction energy +185 ± 3 kJ/mol, barrier 323 ± 3 kJ/mol

CCPC(O)[OH:1].C[C:2]1=[C:3](F)OC1>>CCP[C@H](O)[O:1][C@:2]1(C)CO[C@H:3]1F
broken O1–H4; formed O1–C2, H4–C3
reaction energy -105 ± 4 kJ/mol, barrier 266 ± 4 kJ/mol

C[C:2]1=[C:3](F)OC1.C[CH2:1]PC(O)O>>C[C@@H:1](PC(O)O)[C@@:3]1(F)OC[C@@H:2]1C
broken C1–H4; formed C1–C3, H4–C2
reaction energy -159 ± 4 kJ/mol, barrier 344 ± 4 kJ/mol

C=CC[CH:2](C[O-:1])[Cl:3]>>C=CC[CH:2]1C[O:1]1.[Cl-:3]
broken C2–Cl3; formed O1–C2
reaction energy -68 ± 2 kJ/mol, barrier 25 ± 2 kJ/mol

C=[CH:2]CC(Cl)C[O-:1]>>C=[C-:2]CC(Cl)C[OH:1]
broken C2–H3; formed O1–H3
reaction energy +68 ± 2 kJ/mol, barrier 70 ± 2 kJ/mol

ClC(CC=[CH2:2])C[O-:1]>>ClC1C[CH-][CH2:2][O:1]C1
formed O1–C2
reaction energy +66 ± 2 kJ/mol, barrier 76 ± 2 kJ/mol

C=C[CH2:4][CH:2](C[O-:1])[Cl:3]>>C=C/[CH:4]=[CH:2]\C[OH:1].[Cl-:3]
broken C2–Cl3, C4–H5; formed O1–H5
reaction energy -157 ± 2 kJ/mol, barrier 78 ± 2 kJ/mol

C=CC[CH:2](Cl)C[O-:1]>>C=CC[C-:2](Cl)C[OH:1]
broken C2–H3; formed O1–H3
reaction energy +81 ± 2 kJ/mol, barrier 152 ± 2 kJ/mol

CC/[CH:2]=C(CF)/N=C\C=[CH2:1]>>CC[CH:2]1C(CF)=NC=C[CH2:1]1
formed C1–C2
reaction energy -83 ± 3 kJ/mol, barrier 120 ± 3 kJ/mol

C=[CH:1]/C=N\C(CF)=[CH:2]\CC>>C=[C:1]=C/N=C(/CF)[CH2:2]CC
broken C1–H3; formed C2–H3
reaction energy +56 ± 3 kJ/mol, barrier 184 ± 3 kJ/mol

C=C/C=N\C(=C\[CH2:1]C)[CH2:2][F:3]>>C=C/C=N\C(/C=[CH:1]/C)=[CH2:2].[FH:3]
broken C1–H4, C2–F3; formed F3–H4
reaction energy +25 ± 3 kJ/mol, barrier 264 ± 3 kJ/mol

C=C/[CH:1]=N\C(CF)=[CH:2]\C[CH3:3]>>C=C[CH2:1]/N=C(\CF)[CH:2]1C[CH2:3]1
broken C3–H4; formed C1–H4, C2–C3
reaction energy +49 ± 3 kJ/mol, barrier 416 ± 3 kJ/mol

CC(C(=O)P[BH2:1])=[NH:2]>>CC1=[NH+:2][BH2-:1]PC1=O
formed B1–N2
reaction energy -121 ± 2 kJ/mol, barrier 94 ± 2 kJ/mol

B[PH:1]C(C(C)=N)=[O:2]>>B/[P:1]=C(/C(C)=N)[OH:2]
broken P1–H3; formed O2–H3
reaction energy +18 ± 2 kJ/mol, barrier 166 ± 2 kJ/mol

CC(C([PH:2][BH2:1])=[O:3])=[NH:4]>>CC1=[NH+:4][BH2-:1][P:2]=C1[OH:3]
broken P2–H5; formed B1–N4, O3–H5
reaction energy -140 ± 2 kJ/mol, barrier 178 ± 2 kJ/mol

BP[C:1](=O)[C:2](C)=[NH:3]>>BP[C:1](=O)/[N:3]=[CH:2]/C
broken C1–C2, N3–H4; formed C1–N3, C2–H4
reaction energy -3 ± 2 kJ/mol, barrier 397 ± 9 kJ/mol

BPC(=O)[C:1]([CH3:2])=[NH:3]>>BPC(=O)[C:1]#[N:3].[CH4:2]
broken C1–C2, N3–H4; formed C2–H4
reaction energy +59 ± 2 kJ/mol, barrier 449 ± 9 kJ/mol

C[C@@H]([SiH3])[C@@H:1]1SN=C[S:2]1>>CC([SiH3])/[CH:1]=[S+]\N=C/[S-:2]
broken C1–S2
reaction energy +127 ± 3 kJ/mol, barrier 155 ± 3 kJ/mol

C[C@H]([C@H]1S[CH:2]=[N:3]S1)[SiH3:1]>>C[C@@H]1[C@H]2S[CH2:2][N:3](S2)[SiH2:1]1
broken Si1–H4; formed Si1–N3, C2–H4
reaction energy -77 ± 2 kJ/mol, barrier 241 ± 2 kJ/mol

C[C@@H:1]([SiH3])[C@H:2]1SC=N[S:3]1>>C/[C:1]([SiH3])=[CH:2]\S/C=N\[SH:3]
broken C1–H4, C2–S3; formed S3–H4
reaction energy +88 ± 2 kJ/mol, barrier 247 ± 9 kJ/mol

C[C@@H]([SiH3])[C@@H]1SN=[CH:2][S:1]1>>C[C@@H]([SiH3])[C@H](S[N+]#[C-:2])[SH:1]
broken S1–C2, C2–H3; formed S1–H3
reaction energy +127 ± 2 kJ/mol, barrier 248 ± 3 kJ/mol

C[C@@H]([SiH3])[C@@H:1]1SN=[CH:2]S1>>CC([SiH3])[C:1]1=[S+][CH2:2][N-]S1
broken C1–H3; formed C2–H3
reaction energy +113 ± 2 kJ/mol, barrier 280 ± 2 kJ/mol

O=C1C[C:2](=[CH2:1])[CH:3]1C(F)=[S:4]>>O=C(C[C:2]#[CH:1])/[CH:3]=C(\F)[SH:4]
broken C1–H5, C2–C3; formed S4–H5
reaction energy +72 ± 3 kJ/mol, barrier 208 ± 3 kJ/mol

O=C1CC(=[CH2:1])[CH:2]1[C:3](F)=[S:4]>>O=C1CC2=[C:2]1[CH:3](F)[S:4][CH2:1]2
broken C2–H5; formed C1–S4, C3–H5
reaction energy -25 ± 3 kJ/mol, barrier 218 ± 3 kJ/mol

O=C1CC(=[CH2:1])[CH:2]1C(F)=S>>O=C1CC([CH3:1])=[C:2]1C(F)=S
broken C2–H3; formed C1–H3
reaction energy -37 ± 3 kJ/mol, barrier 220 ± 3 kJ/mol

O=[C:3]1[CH2:2]C(=[CH2:1])[CH:4]1C(F)=S>>O=[C:3]=[CH:2]/C([CH3:1])=[CH:4]/C(F)=S
broken C2–H5, C3–C4; formed C1–H5
reaction energy -47 ± 3 kJ/mol, barrier 293 ± 3 kJ/mol

C=C1CC(=[O:1])[CH:2]1C(F)=S>>C=C1CC([OH:1])=[C:2]1C(F)=S
broken C2–H3; formed O1–H3
reaction energy -17 ± 3 kJ/mol, barrier 297 ± 3 kJ/mol

O=[C:3]1[CH2:2]C(=[CH2:1])[CH:4]1C(F)=S>>O=[C:3]=[C:4](C(F)=S)C([CH3:1])=[CH2:2]
broken C2–C3, C4–H5; formed C1–H5
reaction energy -43 ± 3 kJ/mol, barrier 332 ± 3 kJ/mol

C[CH:1]([SH:2])[S:3]CON>>C[CH:1]=[S:2].NOC[SH:3]
broken C1–S3, S2–H4; formed S3–H4
reaction energy +92 ± 2 kJ/mol, barrier 182 ± 2 kJ/mol

NOCS[CH:2]([CH3:1])[SH:3]>>NOCS[CH:2]=[CH2:1].[SH2:3]
broken C1–H4, C2–S3; formed S3–H4
reaction energy +95 ± 2 kJ/mol, barrier 279 ± 2 kJ/mol

CC[C@H](C)[O:1][C@H:2](OC)[OH:3]>>CCC(C)[OH:1].CO[CH:2]=[O:3]
broken O1–C2, O3–H4; formed O1–H4
reaction energy +4 ± 2 kJ/mol, barrier 164 ± 2 kJ/mol

CC[C@H](C)O[C@@H:1]([OH:2])[O:3]C>>CCC(C)O[CH:1]=[O:2].C[OH:3]
broken C1–O3, O2–H4; formed O3–H4
reaction energy +5 ± 2 kJ/mol, barrier 168 ± 2 kJ/mol

CC[C@@H:1]([CH3:2])[O:3][C@H](O)OC>>CC[CH:1]=[CH2:2].COC(O)[OH:3]
broken C1–O3, C2–H4; formed O3–H4
reaction energy +75 ± 2 kJ/mol, barrier 276 ± 2 kJ/mol

CC[C@@H](C)[O:1][C@H:2](O)[O:3][CH3:4]>>CCC(C)[O:1][CH3:4].O[CH:2]=[O:3]
broken O1–C2, O3–C4; formed O1–C4
reaction energy +6 ± 2 kJ/mol, barrier 315 ± 2 kJ/mol

CC[C@H](O[C@H](O)[O:2][CH3:3])[CH3:1]>>CCC(OC(O)[OH:2])[CH2:1][CH3:3]
broken C1–H4, O2–C3; formed C1–C3, O2–H4
reaction energy -43 ± 2 kJ/mol, barrier 458 ± 8 kJ/mol

N=CC/C=C/[S:1][CH:2]=O>>N=CC/C=C/[SH:1].[O+]#[C-:2]
broken S1–C2, C2–H3; formed S1–H3
reaction energy +25 ± 2 kJ/mol, barrier 248 ± 2 kJ/mol

O=CS/[CH:3]=[CH:2]/CC=[NH:1]>>O=CS[CH:3]1[N:1]=CC[CH2:2]1
broken N1–H4; formed N1–C3, C2–H4
reaction energy -64 ± 2 kJ/mol, barrier 373 ± 2 kJ/mol

O=CS/[CH:3]=[CH:2]/CC=[NH:1]>>O=CS[CH2:3][CH:2]1CC=[N:1]1
broken N1–H4; formed N1–C2, C3–H4
reaction energy +31 ± 2 kJ/mol, barrier 374 ± 2 kJ/mol

O=CS/C=C/[CH2:3][CH:2]=[NH:1]>>O=CS/C=C/[CH3:3].[N:1]#[CH:2]
broken N1–H4, C2–C3; formed C3–H4
reaction energy +31 ± 2 kJ/mol, barrier 427 ± 3 kJ/mol

CCC1[CH:2]=[CH:3]1.NN[BH:1]CBr>>CC[C@@H]1[CH2:2][C@H:3]1[B:1](CBr)NN
broken B1–H4; formed B1–C3, H4–C2
reaction energy -258 ± 3 kJ/mol, barrier 82 ± 3 kJ/mol

F[C:3]#[C:4]C1C=C1.ON1CC(=[CH2:1])[NH:2]1>>ON1CC([CH2:1]/[C:3](F)=[CH:4]/C2C=C2)=[N:2]1
broken N2–H5; formed C1–C3, H5–C4
reaction energy -264 ± 4 kJ/mol, barrier 108 ± 4 kJ/mol